[1,5] shift of a group, calculated (gas phase, no zero-point energy; closed-shell steps only; machine-learned potential)

(barrier, reaction energy; eV)
NC1(Br)C=C/C(=C\S)O1 | Nc1ccc(C(S)Br)o1 | 0.59 ± 0.03 | -0.35 ± 0.03
C=C/C(O)=C(/CC)CC=O | C=C(CC)/C(O)=C\CC=O | 1.54 ± 0.02 | 0.06 ± 0.02
CS/C(=C(\F)N=S)N(C)C | CS/N=C(\F)C(=S)N(C)C | 2.20 ± 0.09 | -1.23 ± 0.09
C=C(C)C1=C(OC)CCC1 | CC/C(C)=C1/CCCC1=O | 2.33 ± 0.02 | -1.02 ± 0.02
CN/C=C1/CC1=S | CSC1=C(C=N)C1 | 2.44 ± 0.02 | 0.11 ± 0.02
COC1(/C(C)=N/C=O)CS1 | COC1=C(C)N=COSC1 | 2.56 ± 0.09 | 0.68 ± 0.03
OC1=COC(O)C=N1 | OC1=NC=COC1O | 2.75 ± 0.03 | -0.48 ± 0.02
C=CC=C=C(F)OCF | FC/C=C\C#COCF | 2.75 ± 0.03 | 0.37 ± 0.03
CC1=CC(C)=NC(C)(C)O1 | CC1=CC(C)(C)OC(C)=N1 | 2.82 ± 0.03 | -0.03 ± 0.03
CN1N=CC2=C1C2F | CN1C=C2C(=N1)C2F | 3.15 ± 0.03 | 0.17 ± 0.02